Calculated reaction energies (gas phase, electronic energies; reactants and products apart; closed-shell steps only)

{"reactant": "C#CC1[SH+][BH-]1C.c1ccoc1", "reactions_kj_mol": [{"product": "C[BH-]1[SH+]C1C1=CC2C=CC1O2", "reaction_energy": -61, "error": 3, "type": "[4+2] cycloaddition"}, {"product": "CBC(S)=C=CC1C=COC1", "reaction_energy": -41, "error": 3}, {"product": "C#CC1[BH-](C)[S+]1C1CC=CO1", "reaction_energy": -25, "error": 3, "type": "addition"}, {"product": "C#CC1(C2C=CCO2)[SH+][BH-]1C", "reaction_energy": -20, "error": 3, "type": "addition"}]}

{"reactant": "C/C=N/NC(=N)CO", "reactions_kj_mol": [{"product": "C/C=N/N=C(/N)CO", "reaction_energy": -33, "error": 2, "type": "[1,3] hydrogen shift"}, {"product": "CC1NNC(=N)CO1", "reaction_energy": -19, "error": 2}, {"product": "C=CNNC(=N)CO", "reaction_energy": 31, "error": 2, "type": "[1,3] hydrogen shift"}, {"product": "C/C=N/N=C=N.CO", "reaction_energy": 113, "error": 2, "type": "loss of methanol"}]}

{"reactant": "ClC/C=C/[C@@H]1C[C@H]1Cl", "reactions_kj_mol": [{"product": "ClC[C@H]1C=C[C@H](Cl)C1", "reaction_energy": -111, "error": 2, "type": "[1,3] shift of a group"}, {"product": "Cl/C=C/C/C=C/CCl", "reaction_energy": -26, "error": 2}, {"product": "C=C(Cl)/C=C\\CCCl", "reaction_energy": -33, "error": 2}, {"product": "C=C/C=C1\\CC1Cl.Cl", "reaction_energy": 106, "error": 2, "type": "loss of hydrogen chloride"}, {"product": "Cl.ClC/C=C/C1C=C1", "reaction_energy": 173, "error": 2, "type": "loss of hydrogen chloride"}, {"product": "CC(Cl)/C=C/C=C/Cl", "reaction_energy": -54, "error": 2}]}

{"reactant": "CC(C)(F)CC=N", "reactions_kj_mol": [{"product": "C=C(C)CC=N.F", "reaction_energy": 77, "error": 2, "type": "loss of hydrogen fluoride"}, {"product": "CC(C)=CC=N.F", "reaction_energy": 57, "error": 2, "type": "loss of hydrogen fluoride"}, {"product": "C=C(C)F.C=CN", "reaction_energy": 121, "error": 2}, {"product": "CC(C)(F)/C=C/N", "reaction_energy": 10, "error": 2, "type": "[1,3] hydrogen shift"}, {"product": "C[C@]1(F)C[C@H](N)C1", "reaction_energy": 38, "error": 2}, {"product": "CC(C)(F)CC#N.[H][H]", "reaction_energy": 62, "error": 2, "type": "loss of hydrogen"}, {"product": "C#N.CC(C)(C)F", "reaction_energy": 32, "error": 2, "type": "loss of hydrogen cyanide"}]}

{"reactant": "C#CC[C@@H]1C[C@@H]1C=C", "reactions_kj_mol": [{"product": "C#C/C=C/C/C=C\\C", "reaction_energy": -37, "error": 1}, {"product": "C#C/C=C/C/C=C/C", "reaction_energy": -42, "error": 1}, {"product": "C[C@@H]1C=C=C[C@@H]2C[C@H]12", "reaction_energy": 22, "error": 1}]}

{"reactant": "CO/C=C/[C@@H]1C[C@H]1N(C)C", "reactions_kj_mol": [{"product": "C=C(/C=C\\COC)N(C)C", "reaction_energy": -25, "error": 3}, {"product": "CO/C=C/C/C=C/N(C)C", "reaction_energy": -36, "error": 3}, {"product": "CO/C=C/C(C)=C\\N(C)C", "reaction_energy": -49, "error": 3}]}

{"reactant": "O=C(O)C/C=C/[C@@H]1C[C@@H]1F", "reactions_kj_mol": [{"product": "C/C(F)=C/C=C/CC(=O)O", "reaction_energy": -72, "error": 3}, {"product": "C/C=C/[C@@H]1C[C@@H]1F.O=C=O", "reaction_energy": -24, "error": 3, "type": "loss of carbon dioxide"}, {"product": "O[C@@H]1C=C[C@H]([C@@H]2C[C@@H]2F)O1", "reaction_energy": 78, "error": 3}, {"product": "O.O=C=C/C=C/[C@@H]1C[C@@H]1F", "reaction_energy": 143, "error": 3, "type": "loss of water"}, {"product": "CC(F)/C=C/C=C/C(=O)O", "reaction_energy": -73, "error": 3}]}

{"reactant": "C=C[C@@H]1C[C@H]1OC(F)(F)F", "reactions_kj_mol": [{"product": "C/C=C\\C=C\\OC(F)(F)F", "reaction_energy": -47, "error": 3}]}

{"reactant": "NP1CCCC1", "reactions_kj_mol": [{"product": "C1=PCCC1.N", "reaction_energy": 111, "error": 2, "type": "loss of ammonia"}, {"product": "CCCCP=N", "reaction_energy": 92, "error": 2}, {"product": "CCC/C=P/N", "reaction_energy": 76, "error": 2}]}

{"reactant": "O[C@@H]1C[C@@H]1/C=C\\S", "reactions_kj_mol": [{"product": "OCC/C=C/C=S", "reaction_energy": -49, "error": 2}, {"product": "O=CC/C=C/CS", "reaction_energy": -67, "error": 2}, {"product": "CC(C=O)/C=C\\S", "reaction_energy": -76, "error": 2}]}

{"reactant": "[BH3-]OC(=[NH2+])CN(C)C", "reactions_kj_mol": [{"product": "BOC(N)CN(C)C", "reaction_energy": -42, "error": 2, "type": "[1,3] hydrogen shift"}, {"product": "[BH3-][OH+]C(=N)CN(C)C", "reaction_energy": 99, "error": 2, "type": "[1,3] hydrogen shift"}]}

{"reactant": "NC1=CN(S)C1Cl", "reactions_kj_mol": [{"product": "NC(=C\\Cl)/C=N/S", "reaction_energy": -88, "error": 2, "type": "ring opening"}, {"product": "NC(/C=N/S)=C/Cl", "reaction_energy": -91, "error": 2, "type": "ring opening"}, {"product": "N[C@@]1(S)C=N[C@H]1Cl", "reaction_energy": -64, "error": 2, "type": "[1,3] shift of a group"}, {"product": "NC1(Cl)C=[N+]([S-])C1", "reaction_energy": -28, "error": 2}, {"product": "NC1=CN=C1Cl.S", "reaction_energy": 139, "error": 2, "type": "loss of hydrogen sulfide"}]}